Calculated relative energies of isomers, kcal/mol (gas phase, no zero-point energy; best shapes found)

| isomer | energy |
|---|---|
| CC(=N)CC(C)(C)C | 0.0 |
| CC/N=C/C(C)(C)C | 6.0 ± 0.6 |
| C=CC(N)C(C)(C)C | 10.6 ± 0.6 |
| C[C@@H]1N[C@H]1C(C)(C)C | 16.6 ± 0.6 |

| isomer | energy |
|---|---|
| CC/C(C)=C(/C)C=O | 0.0 |
| CC1=COCC1(C)C | 0.8 ± 0.3 |
| C=C(C)C(C)(C)C=O | 2.7 ± 0.3 |
| CC1(C)CC1(C)C=O | 6.7 ± 0.3 |
| C[C@@]12COC[C@]1(C)C2 | 8.8 ± 0.3 |
| CC1[C]OCC1(C)C | 41.9 ± 0.3 |

| isomer | energy |
|---|---|
| C=CC(C)(Br)c1cccs1 | 0.0 |
| C#CCC(=S)C(C)(Br)C=C | 52.3 ± 0.7 |
| C=C[C@@](C)(Br)[C@@H]1C=C=CS1 | 74.0 ± 2.1 |

| isomer | energy |
|---|---|
| N=C(Cc1cccs1)C1CCC1 | 0.0 |
| NC(C=C1CCC1)c1cccs1 | 11.0 ± 0.8 |
| C=C(CC)[C@@H]1N[C@H]1c1cccs1 | 11.9 ± 0.8 |
| N=C(/C=C1\CC=CS1)C1CCC1 | 15.9 ± 0.8 |
| c1csc([C@@H]2N[C@H]2C2CCC2)c1 | 17.8 ± 0.8 |
| C(=[NH+]\[CH-]C1CCC1)/c1cccs1 | 33.4 ± 0.8 |